Calculated relative energies of isomers, kcal/mol (gas phase, electronic energies; best shapes found; machine-learned potential, ±0.5 kcal/mol)

O=Cc1nncs1 < O=C=C1N=NCS1 < N#[N+][CH-]SC=C=O < C=N/N=C1\SC1=O
0.0, 31.0, 39.0, 43.8